[R]COCOC with hydroxyborane: calculated barriers for 5 substituents R (gas phase, electronic energies; reactants and products apart; closed-shell steps only; lowest routes found; from a machine-learned potential, ±3 kJ/mol)

R = ethyl: BO.CCCOCOC → CCC.COCOBO

barrier, reaction energy (kJ/mol)
fluoro: 273, -172
methoxymethyl: 249, -212
propargyl: 243, -217
ethyl: 253, -209
H: 238, -226